Calculated reactions, lowest barriers found (gas phase, no zero-point energy; relative to separate molecules; ±0.3 kcal/mol)

product, barrier, reaction energy (kcal/mol)

**C=COC.CC=C=O**
CO[C@H]1CC(=O)[C@H]1C	16.8	-24.1
C=CC(=O)C(C)OC	44.0	-26.2